Calculated reactions, lowest barriers found (electronic energies, gas phase; reactants and products apart; closed-shell steps only; machine-learned potential)

reaction, reaction energy, barrier (kJ/mol)
C=C(Br)[C@@H]1S[C@H](S)C=C[C@@H]1N >> C=C(Br)[C@H](S)[C@@H](N)/C=C\C=S  63 ± 3  190 ± 3
C=C(Br)[C@@H]1S[C@H](S)C=C[C@@H]1N >> C=C(Br)C1[SH+]C([S-])C=CC1N  156 ± 3  222 ± 3
C[C@@]1(C(=O)O)OC[SiH2][C@@H]1[SiH3] >> C[C@@]12OC[SiH2][C@@H]1[SiH2]OC2=O.[H][H]  -33 ± 3  189 ± 3
C[C@@]1(C(=O)O)OC[SiH2][C@@H]1[SiH3] >> C[C@@]12OC[SiH2][C@@H]1[SiH2]O[C@H]2O  -97 ± 3  199 ± 3
C[C@@]1(C(=O)O)OC[SiH2][C@@H]1[SiH3] >> C[C@@]1(C=O)OC[SiH2][C@@H]1[SiH2]O  -87 ± 3  217 ± 3
C[C@@]1(C(=O)O)OC[SiH2][C@@H]1[SiH3] >> C=C(C(=O)O)C([SiH3])[SiH2]CO  24 ± 3  267 ± 3
C[C@@]1(C(=O)O)OC[SiH2][C@@H]1[SiH3] >> C/C(C(=O)O)=C(\[SiH3])[SiH2]CO  32 ± 3  293 ± 3
C=CCN=C=O.F >> C=CCNC(=O)F  -73 ± 2  126 ± 2
C=CCN=C=O.F >> C=CC/N=C(/O)F  13 ± 2  159 ± 2
C=CCN=C=O.F >> CC(F)CN=C=O  -74 ± 2  184 ± 2
C=CCN=C=O.F >> O=C=NCCCF  -59 ± 2  214 ± 2
[N-]=[N+]=N/C=C\C1CCC1 >> C1=NC1C1CCC1.N#N  -106 ± 3  139 ± 9
[N-]=[N+]=N/C=C\C1CCC1 >> N=NN=C=CC1CCC1  105 ± 3  269 ± 3
[N-]=[N+]=N/C=C\C1CCC1 >> C1CC([C@@H]2[C@@H]3N=NN23)C1  175 ± 3  300 ± 3
CC(Cl)=C=C(Br)C(C)(N)Cl >> CC(=N)C(Br)=C=C(C)Cl.Cl  49 ± 3  110 ± 3
CC(Cl)=C=C(Br)C(C)(N)Cl >> Br.C=C(Cl)C#CC(C)(N)Cl  91 ± 3  215 ± 3
CC(Cl)=C=C(Br)C(C)(N)Cl >> C=C=C=C(Br)C(C)(N)Cl.Cl  105 ± 3  245 ± 3
CC(Cl)=C=C(Br)C(C)(N)Cl >> CC(=N)Cl.CC(Cl)C#CBr  108 ± 3  248 ± 3
CC(Cl)=C=C(Br)C(C)(N)Cl >> CC1=C(Cl)[C@@]1(Br)[C@@](C)(N)Cl  41 ± 3  263 ± 9
CC(Cl)=C=C(Br)C(C)(N)Cl >> C=C(N)Cl.CC(Cl)C#CBr  147 ± 3  290 ± 3
CC#C[C@@H]1CO[C@@]1(C)C(N)=O >> C=O.CC#C/C=C(\C)C(N)=O  47 ± 3  246 ± 3
CC#C[C@@H]1CO[C@@]1(C)C(N)=O >> C=CC#CC.CC(=O)C(N)=O  17 ± 3  292 ± 3
CC#C[C@@H]1CO[C@@]1(C)C(N)=O >> CC1=C=C2CO[C@@]2(C)[C@H](N)O1  196 ± 3  396 ± 3
C=C(C)OC(C)(N)CO >> CC(=N)CO.CC(C)=O  -5 ± 3  130 ± 3
C=C(C)OC(C)(N)CO >> C=C(C)O.CC(=N)CO  41 ± 3  179 ± 3
C=C(C)OC(C)(N)CO >> C[C@@H]1COC[C@@](C)(N)O1  -48 ± 3  321 ± 3
C=C(C)OC(C)(N)CO >> C#CC.CC(N)(O)CO  115 ± 3  345 ± 3
C=C(C)OC(C)(N)CO >> C=C=C.CC(N)(O)CO  121 ± 3  347 ± 3
C1=CCC=C1.O=C=NCCF >> O=C1[C@@H]2C=C[C@@H](C2)N1CCF  -64 ± 3  140 ± 3
C1=CCC=C1.O=C=NCCF >> O=C(NCCF)C1C=CC=C1  -82 ± 3  151 ± 3
C1=CCC=C1.O=C=NCCF >> O=C(/N=C/CF)C1CC=CC1  -28 ± 3  154 ± 3
C1=CCC=C1.O=C=NCCF >> O=CN(CCF)C1C=CC=C1  -30 ± 3  277 ± 3
C1=CCC=C1.O=C=NCCF >> C=NC(=O)[C@@H]1CC=C[C@@H]1CF  -21 ± 3  333 ± 4
C=P.O=C=NCCO >> O=C1CPN1CCO  -132 ± 2  107 ± 2
C=P.O=C=NCCO >> CPOCCN=C=O  -153 ± 2  111 ± 2
C=P.O=C=NCCO >> CPC(=O)/N=C/CO  -72 ± 2  115 ± 2
C=P.O=C=NCCO >> O=C(CP)/N=C/CO  -62 ± 2  117 ± 2
C=P.O=C=NCCO >> OCC/N=C1\CPO1  -65 ± 2  136 ± 2
C=P.O=C=NCCO >> C=PN(C=O)CCO  -103 ± 2  160 ± 2
C=P.O=C=NCCO >> O=C=NCCOCP  -62 ± 2  167 ± 2
C#CCCN=C=O.O=CO >> C#CCCNC(=O)OC=O  -58 ± 3  49 ± 3
C#CCCN=C=O.O=CO >> C#CCC/N=C(\O)OC=O  28 ± 3  93 ± 3
C#CCCN=C=O.O=CO >> O=C=NCC/C=C/OC=O  -107 ± 3  157 ± 3
C#CCCN=C=O.O=CO >> C#CC/C=N\C(=O)OCO  30 ± 3  221 ± 3
C#CCCN=C=O.O=CO >> C#CC/C=N/C(=O)OCO  27 ± 3  225 ± 3
CS(=O)CN=C=O.F >> CS(=O)CNC(=O)F  -75 ± 2  132 ± 2
CS(=O)CN=C=O.F >> CS(=O)C/N=C(/O)F  15 ± 2  172 ± 2
C1=CCC=C1.CN=C=O >> CN1C(=O)[C@@H]2C=C[C@H]1C2  -60 ± 3  140 ± 3
C1=CCC=C1.CN=C=O >> CNC(=O)C1C=CC=C1  -77 ± 3  144 ± 3
C1=CCC=C1.CN=C=O >> C=NC(=O)C1C=CCC1  -25 ± 3  164 ± 3
C1=CCC=C1.CN=C=O >> C/N=C(\O)C1C=CC=C1  -14 ± 3  187 ± 3
C1=CCC=C1.CN=C=O >> O=C=NCC1C=CCC1  -87 ± 3  222 ± 9
C1=CCC=C1.CN=C=O >> CN(C=O)C1C=CC=C1  -34 ± 3  273 ± 3